Easiest reactions found, calculated (electronic energies, gas phase; relative to separate molecules; products apart, ions in contact)

{"reactant": "CC#CC(OC)C(C)(C)CC", "reactions_ev": [{"product": "C=O.CC=C=CC(C)(C)CC", "barrier": 2.14, "reaction_energy": 0.49, "error": 0.02, "type": "loss of formaldehyde"}, {"product": "CC=C(C)C.CC=C=COC", "barrier": 2.78, "reaction_energy": 1.05, "error": 0.02}, {"product": "CC[C@@]1(C)C[C@@H](C)C=C1OC", "barrier": 3.4, "reaction_energy": -1.39, "error": 0.02}]}

---

{"reactant": "C=C(C)/C(S)=C/CC", "reactions_ev": [{"product": "CCC1CC(C)=C1S", "barrier": 1.71, "reaction_energy": 0.22, "error": 0.02, "type": "ring closure (ring of 4)"}, {"product": "CC/C=C1\\SC1(C)C", "barrier": 2.32, "reaction_energy": 0.13, "error": 0.02}, {"product": "CC[C@@H]1C[C@@H](C)C1=S", "barrier": 2.54, "reaction_energy": 0.07, "error": 0.09}, {"product": "C.C=CC(=S)C(=C)C", "barrier": 2.83, "reaction_energy": 0.77, "error": 0.02, "type": "loss of methane"}, {"product": "C=CC.CCC=C=S", "barrier": 3.3, "reaction_energy": 1.27, "error": 0.02, "type": "loss of propene"}, {"product": "CC(C)=C(S)C1CC1", "barrier": 4.02, "reaction_energy": 0.37, "error": 0.02}]}

---

{"reactant": "CC[C@@]1([C@@H](C)[SiH3])OCNS1", "reactions_ev": [{"product": "C=[NH+][S-].CCC(=O)C(C)[SiH3]", "barrier": 1.27, "reaction_energy": 1.04, "error": 0.03, "type": "retro-[3+2] cycloaddition"}, {"product": "CC/C(SNCO)=C(/C)[SiH3]", "barrier": 2.89, "reaction_energy": 0.39, "error": 0.03}, {"product": "C/C=C(\\SNCO)C(C)[SiH3]", "barrier": 2.92, "reaction_energy": 0.42, "error": 0.03}]}

---

{"reactant": "C=C(C)C1(N)CCCNS1", "reactions_ev": [{"product": "C/C1=C(\\N)CCCNSC1", "barrier": 1.81, "reaction_energy": -0.12, "error": 0.09, "type": "[1,3] shift of a group"}, {"product": "C=C(C)C(=N)CCCNS", "barrier": 2.55, "reaction_energy": 0.58, "error": 0.03}, {"product": "CC1(C)N2CCCC1(N)S2", "barrier": 3.88, "reaction_energy": 0.22, "error": 0.03}, {"product": "CC1(C)[C@@H]2CC[C@@]1(N)SN2", "barrier": 4.3, "reaction_energy": -0.45, "error": 0.03}]}

---

{"reactant": "C[C@@H]1[C@@H](O)[C@@H](Cl)C[C@H]1O", "reactions_ev": [{"product": "C[C@H]1[C@H](O)C=C[C@@H]1O.Cl", "barrier": 2.18, "reaction_energy": 0.8, "error": 0.03, "type": "loss of hydrogen chloride"}, {"product": "C[C@H]1C=C[C@H](Cl)[C@@H]1O.O", "barrier": 2.78, "reaction_energy": 0.47, "error": 0.03, "type": "loss of water"}, {"product": "CC1=CC[C@H](Cl)[C@@H]1O.O", "barrier": 3.22, "reaction_energy": 0.41, "error": 0.03, "type": "loss of water"}, {"product": "C[C@H](Cl)[C@H](O)[C@@H](C)C=O", "barrier": 3.64, "reaction_energy": 0.22, "error": 0.03}, {"product": "C[C@H](C=O)[C@H](O)CCCl", "barrier": 3.81, "reaction_energy": 0.2, "error": 0.03}, {"product": "CC[C@H](O)C[C@H](Cl)C=O", "barrier": 3.94, "reaction_energy": 0.36, "error": 0.03}, {"product": "C[C@@H]1C[C@](O)(Cl)C[C@H]1O", "barrier": 4.0, "reaction_energy": -0.2, "error": 0.03}]}

---

{"reactant": "C[C@@H]1N=C(Br)[C@H](C)CN1", "reactions_ev": [{"product": "C/C=[NH+]/CC(C)C#N.[Br-]", "barrier": 1.93, "reaction_energy": 0.55, "error": 0.03, "type": "loss of bromide"}, {"product": "C/C=C(Br)/N=C/C.C=N", "barrier": 2.37, "reaction_energy": 1.92, "error": 0.03, "type": "retro-[4+2] cycloaddition"}, {"product": "C/C=N/C(Br)=C(/C)CN", "barrier": 2.73, "reaction_energy": 0.68, "error": 0.03}, {"product": "C=NC(C)N/C(Br)=C/C", "barrier": 3.07, "reaction_energy": 1.04, "error": 0.03}, {"product": "C=C/N=C(/Br)C(C)CN", "barrier": 3.58, "reaction_energy": 0.86, "error": 0.03}]}

---

{"reactant": "CCC(=C=O)OC(C)N", "reactions_ev": [{"product": "CCC1=C(O)NC(C)O1", "barrier": 1.5, "reaction_energy": -0.6, "error": 0.03}, {"product": "CC=N.CCC(=O)C=O", "barrier": 1.66, "reaction_energy": -0.08, "error": 0.03}, {"product": "CC=N.CCC(O)=C=O", "barrier": 1.97, "reaction_energy": 0.81, "error": 0.03}, {"product": "CC[C@@]1(C=O)C[C@@H](N)O1", "barrier": 2.43, "reaction_energy": -0.43, "error": 0.09}]}

---

{"reactant": "BrC1CBSC1.CPSCCl", "reactions_ev": [{"product": "CPSC.ClB1CC(Br)CS1", "barrier": 1.67, "reaction_energy": -1.51, "error": 0.04}, {"product": "CPS[C@@H](Cl)B1C[C@H](Br)CS1.[H][H]", "barrier": 2.07, "reaction_energy": 0.11, "error": 0.03}]}